Computed barriers for different R in [R]CC#N with hydrogen fluoride (addition) (electronic energies, gas phase; relative to separate molecules; lowest routes found)

R = propynyl: CC#CCC#N.F → CC#CCC(=N)F

barrier, kcal/mol
F.N#CCCO → N=C(F)CCO: 41.3 ± 0.4
F.N#CCB(O)O → N=C(F)CB(O)O: 41.3 ± 0.5
F.N#CCCN → N=C(F)CCN: 44.5 ± 0.4
F.N#CCCc1ccccc1 → N=C(F)CCc1ccccc1: 44.6 ± 0.8
COc1ccc(CC#N)cc1.F → COc1ccc(CC(=N)F)cc1: 45.5 ± 0.8
CCCC#N.F → CCCC(=N)F: 45.5 ± 0.4
CS(=O)(=O)CC#N.F → CS(=O)(=O)CC(=N)F: 45.8 ± 0.6
C#CCCC#N.F → C#CCCC(=N)F: 45.9 ± 0.5
F.N#CCCCl → N=C(F)CCCl: 45.9 ± 0.4
F.N#CCc1ccc(C#N)cc1 → N#Cc1ccc(CC(=N)F)cc1: 46.1 ± 0.8
F.N#CCc1ccc(F)cc1 → N=C(F)Cc1ccc(F)cc1: 46.2 ± 0.8
F.N#CCC1CO1 → N=C(F)CC1CO1: 46.2 ± 0.5
CC#CCC#N.F → CC#CCC(=N)F: 46.4 ± 0.5
C=CCC#N.F → C=CCC(=N)F: 46.5 ± 0.4
F.N#CCc1ccccc1 → N=C(F)Cc1ccccc1: 46.6 ± 0.7
COCC#N.F → COCC(=N)F: 46.9 ± 0.4
CC#N.F → CC(=N)F: 46.9 ± 0.3
F.N#CCc1ccc(Cl)cc1 → N=C(F)Cc1ccc(Cl)cc1: 47.0 ± 0.8
F.N#CCBr → N=C(F)CBr: 47.1 ± 0.3
CC(C)(C)CC#N.F → CC(C)(C)CC(=N)F: 47.1 ± 0.6
F.N#CCC(F)(F)F → N=C(F)CC(F)(F)F: 48.5 ± 0.6